Addition: 15 computed examples (gas phase, no zero-point energy; relative to separate molecules; closed-shell steps only; machine-learned potential)

barrier, reaction energy in kcal/mol
Br.N#Cc1ccc(C#N)cc1 → N#Cc1ccc(C(=N)Br)cc1: 32.3 ± 0.8, -6.8 ± 0.8
N#CC1CCC1.Oc1ccccc1 → N=C(C1CCC1)C1C=CC=CC1=O: 30.9 ± 0.9, 13.1 ± 0.9
CN.COC(=O)C#N → CNC(O)(C#N)OC: 32.4 ± 0.6, -3.9 ± 0.6
N#COc1ccccc1.NN → N#COC1(NN)C=CCC=C1: 50.1 ± 0.8, 4.3 ± 0.8
CC#N.[SiH4] → C[C]N[SiH3]: 59.8 ± 0.3, 16.8 ± 0.3
C1=NC23C=[PH]2N3S1.NC1CCNS1 → C1=[PH]2N3SC(NC4CCNS4)NC132: 35.2 ± 1.0, -10.4 ± 0.9
N#CCC(=O)O.c1cc[nH]c1 → N#C/C=C(\O)OC1C=CNC1: 43.6 ± 0.8, 25.1 ± 0.8
CNC.N#CC(N)=O → C[NH+](C)C(=N)C(=N)[O-]: 31.8 ± 0.6, 15.5 ± 0.6
N#CC(N)=O.[SiH4] → NC(=O)/C=N/[SiH3]: 45.0 ± 0.5, -29.2 ± 0.4
C=CO.N#C[SiH3] → N=C([SiH3])CC=O: 25.8 ± 0.4, -4.9 ± 0.4
N#CCCO.NO → N=C(CCO)ON: 51.1 ± 0.5, -10.9 ± 0.5
C=P(C)(C)C.N#CCF → C=P(C)(C)CC(=N)CF: 13.3 ± 0.6, -11.5 ± 0.6
Br.N#COC(F)(F)F → N=C(Br)OC(F)(F)F: 31.8 ± 0.6, -21.5 ± 0.6
O=C1C/C1=C\Cl.O=C1NN=C1Cl → O=C1C=C1[C@H](Cl)[C@@]1(O)NN=C1Cl: 36.4 ± 0.9, -18.1 ± 0.9
N#CC=O.NN → N=C(C=O)NN: 47.6 ± 0.4, -25.8 ± 0.4